Easiest computed reactions found for CCC(=O)O, by partner (gas phase, electronic energies; reactants and products apart; closed-shell steps only; machine-learned potential, ±0.5 kcal/mol)

- formic acid → CCC(O)(O)OC=O (barrier 14 kcal/mol, reaction energy 2 kcal/mol)
- phosphine → CCC(O)(O)P (barrier 56 kcal/mol, reaction energy 6 kcal/mol)
- hydrogen bromide → CCC(O)(O)Br (barrier 20 kcal/mol, reaction energy 5 kcal/mol)
- phosphaethene → CCC(=O)OPC (barrier 13 kcal/mol, reaction energy -33 kcal/mol)
- methanol → CCC(=O)OC.O (barrier 41 kcal/mol, reaction energy -4 kcal/mol)
- ammonia → CCC(N)(O)O (barrier 41 kcal/mol, reaction energy 4 kcal/mol)
- N,N-dimethylvinylamine → CCC(=O)OC(C)N(C)C (barrier 12 kcal/mol, reaction energy -17 kcal/mol)
- 2-methoxybutadiene → C=C(OC)C(C)OC(=O)CC (barrier 36 kcal/mol, reaction energy -13 kcal/mol)
- nitrone → CCC(=O)OCN(C)O (barrier -1 kcal/mol, reaction energy -13 kcal/mol)
- water → CCC(O)(O)O (barrier 43 kcal/mol, reaction energy 4 kcal/mol)